Computed reactant, transition state and product (electronic energies, gas phase; from a machine-learned potential, ±0.6 kcal/mol)

CO[C@H](N)[Si@@](F)(S)NO → CO[Si@](F)(NO)[C@H](N)S

Start (Å)
C -1.9 1.0 -0.5
O -0.8 1.5 0.3
C 0.5 1.0 -0.1
N 0.9 1.3 -1.5
Si 0.7 -0.9 0.2
F 0.2 -1.6 -1.1
S 2.7 -1.4 0.6
N -0.3 -1.3 1.5
O 0.1 -2.5 2.2
H -2.0 -0.1 -0.4
H -2.8 1.5 -0.1
H -1.8 1.3 -1.6
H 1.2 1.5 0.6
H 0.9 2.3 -1.7
H 0.4 0.8 -2.2
H 3.1 -0.8 -0.6
H -0.6 -0.6 2.2
H -0.6 -3.1 2.0

Saddle point (Å), 12.8 kcal/mol above the start
C -1.9 0.9 -0.6
O -0.9 0.7 0.3
C 0.8 1.1 -0.2
N 0.9 1.5 -1.4
Si 0.4 -0.7 0.3
F -0.1 -1.3 -1.1
S 2.3 -1.8 0.4
N -0.3 -1.3 1.7
O 0.4 -2.1 2.6
H -2.5 -0.0 -0.7
H -2.5 1.7 -0.3
H -1.5 1.1 -1.6
H 1.0 1.8 0.6
H 0.9 2.4 -1.7
H 0.9 0.8 -2.2
H 2.7 -1.3 -0.8
H -0.9 -0.7 2.2
H 0.1 -3.0 2.3

Product (Å), -17.8 kcal/mol from the start
C -1.9 1.6 -0.6
O -1.6 0.7 0.4
C 1.2 0.1 -0.2
N 1.2 0.7 -1.5
Si -0.5 -0.5 0.2
F -1.0 -1.4 -1.0
S 2.5 -1.2 0.1
N -0.5 -1.6 1.5
O 0.3 -1.0 2.6
H -2.3 1.1 -1.5
H -2.8 2.2 -0.2
H -1.1 2.3 -0.8
H 1.5 0.9 0.6
H 2.1 1.1 -1.7
H 1.0 0.0 -2.2
H 1.9 -2.2 -0.5
H -1.3 -2.0 2.0
H 1.2 -1.4 2.5

Changing bonds at start, saddle and product (Å; atoms numbered as listed): O2-C3 1.43, 1.82, 2.90; Si5-S7 2.11, 2.17, 3.10; O2-Si5 2.79, 1.91, 1.61; C3-S7 3.34, 3.26, 1.84


CC(=O)C1SP1S → C/C(O)=C\SP=S

Start (Å)
C 1.1 -1.4 0.2
C -0.0 -0.6 -0.3
O -1.1 -1.0 -0.7
C 0.2 0.9 -0.4
S 0.7 1.7 1.2
P -1.0 2.3 0.0
S -2.7 1.3 0.7
H 1.2 -1.2 1.2
H 2.1 -1.1 -0.3
H 0.9 -2.4 -0.0
H 0.9 1.2 -1.2
H -2.5 0.1 0.1

Saddle point (Å), 22.1 kcal/mol above the start
C 0.8 -1.4 0.5
C 0.1 -0.4 -0.4
O -1.0 -0.9 -0.9
C 0.4 1.0 -0.5
S 1.1 1.8 0.9
P -1.0 2.2 0.2
S -2.4 1.0 0.9
H 0.4 -1.2 1.5
H 1.9 -1.1 0.6
H 0.6 -2.4 0.2
H 0.6 1.3 -1.5
H -1.7 -0.1 -0.9

Product (Å), -2.7 kcal/mol from the start
C -0.2 -1.5 0.2
C 0.2 -0.4 -0.8
O -0.1 -0.8 -2.1
C 0.6 0.8 -0.5
S 0.9 1.3 1.2
P -1.0 1.9 1.7
S -0.9 2.5 3.5
H -1.2 -1.7 0.2
H 0.1 -1.3 1.2
H 0.3 -2.4 -0.1
H 0.8 1.5 -1.3
H 0.1 -0.1 -2.6

Bond lengths, start to saddle to product (Å; atoms in order): C4-P6 1.83, 1.95, 2.95; S7-H12 1.34, 2.23, 6.79; O3-H12 2.02, 1.00, 0.96


C=C/C(N)=C(/C)OCNN → C=CC(N)C(C)=O.C=NN

Start (Å)
C -0.1 0.2 3.1
C 0.4 0.1 1.8
C 0.2 1.0 0.7
N -0.5 2.2 1.0
C 0.6 0.7 -0.5
C 0.4 1.6 -1.7
O 1.2 -0.5 -0.8
C 0.6 -1.4 -1.7
N -0.7 -1.8 -1.3
N -0.6 -2.6 -0.1
H 0.2 -0.5 3.8
H -0.7 1.0 3.4
H 1.1 -0.8 1.6
H -0.8 2.3 1.9
H -1.2 2.5 0.3
H 1.3 1.5 -2.4
H -0.5 1.4 -2.3
H 0.4 2.6 -1.4
H 1.2 -2.2 -1.8
H 0.5 -0.9 -2.7
H -1.3 -1.0 -1.2
H -0.7 -2.0 0.7
H -1.5 -3.2 -0.1

Saddle point (Å), 33.8 kcal/mol above the start
C -0.6 0.0 2.8
C 0.2 -0.0 1.7
C -0.1 0.7 0.5
N -1.0 1.8 0.5
C 0.9 0.8 -0.5
C 1.0 1.9 -1.5
O 1.7 -0.2 -0.7
C 0.2 -1.6 -1.9
N -0.7 -1.6 -0.9
N -0.5 -2.6 0.1
H -0.3 -0.6 3.7
H -1.5 0.6 2.9
H 1.1 -0.6 1.7
H -1.6 1.8 1.3
H -1.5 1.9 -0.3
H 1.9 1.9 -2.1
H 0.1 1.8 -2.2
H 0.8 2.8 -1.0
H 0.8 -2.4 -2.0
H 0.1 -0.8 -2.6
H -0.7 -0.5 -0.4
H 0.4 -2.5 0.5
H -1.2 -2.4 0.8

Product (Å), -2.5 kcal/mol from the start
C -0.3 1.2 2.9
C -0.1 0.2 2.0
C -0.3 0.3 0.5
N -1.1 1.5 0.2
C 1.1 0.4 -0.1
C 1.7 1.7 -0.3
O 1.6 -0.6 -0.5
C -0.8 -1.5 -2.6
N -1.2 -2.4 -1.8
N -0.2 -3.0 -1.1
H -0.1 1.0 4.0
H -0.7 2.1 2.6
H 0.4 -0.7 2.4
H -1.9 1.5 0.8
H -1.5 1.4 -0.7
H 2.7 1.6 -0.5
H 1.2 2.3 -1.1
H 1.6 2.3 0.6
H 0.2 -1.3 -2.8
H -1.6 -1.1 -3.3
H -0.8 -0.7 0.2
H 0.6 -2.5 -0.9
H -0.6 -3.4 -0.2

Changing bonds at start, saddle and product (Å; atoms numbered as listed): O7-C8 1.44, 2.35, 3.39; N9-H21 1.01, 1.17, 2.69; C3-H21 3.16, 1.60, 1.09